Computed reactions and their energies (gas phase, no zero-point energy; reactants and products apart; closed-shell steps only; from a machine-learned potential)

CPCC1CO1
- CP1CC1CO: energy change -14.6 ± 0.4 kcal/mol
- C=CCOPC: energy change -15.4 ± 0.4 kcal/mol
- CP/C=C/CO: energy change -10.0 ± 0.4 kcal/mol
- CPCC(C)=O: energy change -30.4 ± 0.4 kcal/mol
- CP/C=C\CO: energy change -8.8 ± 0.4 kcal/mol
CCN(C)F.N#COP1CS1
- CC[N+](C)(F)P(C[S-])OC#N: energy change 39.7 ± 0.8 kcal/mol
C=CC(S)NC.S=C1CCNN1
- CNC(S)CCSC1=NNCC1: energy change -23.6 ± 0.9 kcal/mol  (addition)
- CN[C@H](S)[C@H](C)N1NCCC1=S: energy change -30.1 ± 0.8 kcal/mol  (addition)
- CN[C@H](S)CC[C@H]1CC(=S)NN1: energy change -27.1 ± 0.9 kcal/mol  (addition)
NC1(Cl)COC1
- Cl.N=C1COC1: energy change 17.1 ± 0.4 kcal/mol  (loss of hydrogen chloride)
- C=C(N)Cl.C=O: energy change 9.0 ± 0.4 kcal/mol  (retro-[2+2] cycloaddition)